Lowest calculated barriers found (electronic energies, gas phase; products apart; machine-learned potential, ±0.6 kcal/mol)

CS/C(O)=C/CCO
* CS.O=C=CCCO, activation energy 47.3 kcal/mol, energy change 16.8 kcal/mol  (loss of methanethiol)
* C=CC(=O)SC.CO, activation energy 63.2 kcal/mol, energy change 7.2 kcal/mol  (loss of methanol)
* C=C/C=C(\O)SC.O, activation energy 66.6 kcal/mol, energy change 8.2 kcal/mol  (loss of water)
* CSC1(O)CCCO1, activation energy 70.0 kcal/mol, energy change -14.8 kcal/mol
* C/C=C(\O)SC.C=O, activation energy 91.7 kcal/mol, energy change 18.8 kcal/mol  (loss of formaldehyde)